Calculated reactions, lowest barriers found (gas phase, no zero-point energy; reactants and products apart; closed-shell steps only; machine-learned potential)

**N[C@]1(Cl)O[C@H]1O.O=CC1=C(Cl)C1**
- N[C@]1(Cl)O[C@H]1O[C@]1(Cl)C/C1=C/O: reaction energy -78 ± 4 kJ/mol; barrier 136 ± 4 kJ/mol
- O[C@H](N[C@]1(Cl)O[C@H]1O)C1=C(Cl)C1: reaction energy -46 ± 4 kJ/mol; barrier 157 ± 4 kJ/mol
- N[C@]1(Cl)O[C@H]1O[C@@H](O)C1=C(Cl)C1: reaction energy -22 ± 4 kJ/mol; barrier 176 ± 4 kJ/mol


**C[C@]1(N)[C@@H]2[BH2-][NH2+][C@H]1C2**
- C=C(N)C1[BH2-][NH2+]CC1: reaction energy -61 ± 2 kJ/mol; barrier 211 ± 3 kJ/mol
- CC(=N)C1CC[BH2-][NH2+]1: reaction energy -84 ± 2 kJ/mol; barrier 347 ± 2 kJ/mol
- C.N=C1[C@@H]2[BH2-][NH2+][C@H]1C2: reaction energy 56 ± 2 kJ/mol; barrier 354 ± 2 kJ/mol


**C/N=c1\[nH]onc1C.N#CC1SCS1**
- Cc1nonc1N(C)C(=N)C1SCS1: reaction energy -121 ± 4 kJ/mol; barrier 70 ± 4 kJ/mol
- C/N=C1\NONC1(C)N=C=C1SCS1: reaction energy 110 ± 4 kJ/mol; barrier 182 ± 4 kJ/mol


**C=C=C(NC)N(C)C**
- C=C[C-](NC)[N+](=C)C: reaction energy 40 ± 2 kJ/mol; barrier 151 ± 2 kJ/mol
- C=C/C(=N/C)N(C)C: reaction energy -69 ± 2 kJ/mol; barrier 178 ± 2 kJ/mol
- C=C=C([N-]C)[NH+](C)C: reaction energy 144 ± 2 kJ/mol; barrier 196 ± 2 kJ/mol
- CC1=C(N(C)C)N1C: reaction energy 130 ± 3 kJ/mol; barrier 261 ± 3 kJ/mol
- C=C(C)C(=N)N(C)C: reaction energy -137 ± 2 kJ/mol; barrier 303 ± 2 kJ/mol


**CC(=O)CON=O**
- CC(=O)C=O.N=O: reaction energy 61 ± 2 kJ/mol; barrier 169 ± 2 kJ/mol
- CC1(ON=O)CO1: reaction energy 85 ± 2 kJ/mol; barrier 252 ± 2 kJ/mol
- O=NCC(=O)CO: reaction energy -5 ± 2 kJ/mol; barrier 274 ± 2 kJ/mol
- C/C(O)=C\ON=O: reaction energy 46 ± 2 kJ/mol; barrier 281 ± 2 kJ/mol
- C=C(O)CON=O: reaction energy 45 ± 2 kJ/mol; barrier 292 ± 2 kJ/mol
- C=C1CON(O)O1: reaction energy 189 ± 2 kJ/mol; barrier 301 ± 2 kJ/mol


**COC(O)C(C)=S**
- CC(=S)C=O.CO: reaction energy 61 ± 2 kJ/mol; barrier 193 ± 2 kJ/mol
- COC=O.C[C]S: reaction energy 212 ± 2 kJ/mol; barrier 214 ± 2 kJ/mol
- C=O.CC(S)C=O: reaction energy 48 ± 2 kJ/mol; barrier 231 ± 9 kJ/mol
- C=C1SC1OC.O: reaction energy 118 ± 2 kJ/mol; barrier 251 ± 2 kJ/mol
- C=C(S)C(O)OC: reaction energy 24 ± 2 kJ/mol; barrier 262 ± 2 kJ/mol
- CO/C(O)=C(/C)S: reaction energy 18 ± 2 kJ/mol; barrier 291 ± 2 kJ/mol


**CC1CC=NC1(F)F**
- CC1C=CN=C1F.F: reaction energy 83 ± 2 kJ/mol; barrier 253 ± 2 kJ/mol
- C[C@H]1C[C@H](F)N=C1F: reaction energy 14 ± 2 kJ/mol; barrier 255 ± 2 kJ/mol
- CC1=C(F)N=CC1.F: reaction energy 87 ± 2 kJ/mol; barrier 276 ± 2 kJ/mol
- [C-]#[N+]C(F)(F)C(C)C: reaction energy 93 ± 2 kJ/mol; barrier 345 ± 2 kJ/mol
- C[C@]1(F)CC=N[C@H]1F: reaction energy 43 ± 2 kJ/mol; barrier 395 ± 2 kJ/mol


**CCP(C(N)=S)C1=CC1**
- CCP(C(=N)S)C1=CC1: reaction energy 59 ± 3 kJ/mol; barrier 168 ± 3 kJ/mol
- CCP=C1CC1.N=C=S: reaction energy 28 ± 3 kJ/mol; barrier 196 ± 3 kJ/mol
- CCP1C2=C[C@H]2S[C@@H]1N: reaction energy 46 ± 3 kJ/mol; barrier 237 ± 4 kJ/mol
- C=C.N/C(S)=P/C1=CC1: reaction energy 177 ± 3 kJ/mol; barrier 240 ± 3 kJ/mol


**CC(=S)C(F)=C=C1CC1C**
- C=CCC#CC(F)C(C)=S: reaction energy -36 ± 3 kJ/mol; barrier 174 ± 3 kJ/mol
- CC(=S)C#CC1=CC1C.F: reaction energy 105 ± 3 kJ/mol; barrier 347 ± 3 kJ/mol


**C=C(Cl)CN(C)OC(C)OC**
- C=NCC(=C)Cl.COC(C)O: reaction energy -72 ± 3 kJ/mol; barrier 247 ± 3 kJ/mol
- C=C(C)Cl.C=NOC(C)OC: reaction energy 31 ± 3 kJ/mol; barrier 257 ± 3 kJ/mol
- C=CON(C)CC(=C)Cl.CO: reaction energy 95 ± 3 kJ/mol; barrier 318 ± 3 kJ/mol


**CS[C@H]1[C@H]2CN12**
- C=N/C=C/SC: reaction energy -113 ± 2 kJ/mol; barrier 125 ± 2 kJ/mol
- C=C/N=C\SC: reaction energy -131 ± 2 kJ/mol; barrier 158 ± 2 kJ/mol
- CSC1[C-]2C[NH+]21: reaction energy 170 ± 2 kJ/mol; barrier 220 ± 2 kJ/mol


**BC(=C)CCC.C=C=NC#CCl**
- C=C1C[C@]2(CCC)[BH2-][C@]2(Cl)C#[N+]1: reaction energy -176 ± 4 kJ/mol; barrier 15 ± 4 kJ/mol
- C=C1CC(CCC)BC(Cl)=C=N1: reaction energy -305 ± 4 kJ/mol; barrier 33 ± 4 kJ/mol
- B/C(=C\CC)CC/C=N\C#CCl: reaction energy -148 ± 4 kJ/mol; barrier 143 ± 9 kJ/mol